Calculated reactions, lowest barriers found (electronic energies, gas phase; reactants and products apart; closed-shell steps only; machine-learned potential)

Start: CN1N=CC=C1N.O=C1N=CC1=S

| product | barrier (kcal/mol) | reaction energy (kcal/mol) | kind |
|---|---|---|---|
| Cn1nccc1NC1(O)N=CC1=S | 28.1 ± 1.0 | -12.9 ± 0.9 | addition |
| Cn1nccc1[NH2+]/C([S-])=C\N=C=O | 33.6 ± 0.9 | -18.1 ± 0.9 |  |
| Cn1ncc(SC2=CN=C2O)c1N | 36.4 ± 0.9 | 9.5 ± 0.9 | addition |
| CN1N=C[C@@H]2OC3=N[C@H](C3=S)[C@@]21N | 56.5 ± 0.9 | 53.8 ± 0.9 | [4+2] cycloaddition |

Start: CC(=C=N)/C(Br)=C(\N)CN

| product | barrier (kcal/mol) | reaction energy (kcal/mol) | kind |
|---|---|---|---|
| C/C(C=N)=C(\Br)C(=N)CN | 33.2 ± 0.7 | -7.3 ± 0.7 | [1,5] hydrogen shift |
| CC1=C(N)C1(Br)/C(N)=C/N | 52.9 ± 0.8 | 12.5 ± 0.7 |  |
| CC1(/C(Br)=C(\N)CN)C=N1 | 66.6 ± 0.7 | 15.9 ± 0.7 |  |
| C.N=C=C=C(Br)C(=N)CN | 79.5 ± 2.1 | 31.3 ± 0.7 | loss of methane |

Start: CC1(C)CCC=C1F

| product | barrier (kcal/mol) | reaction energy (kcal/mol) | kind |
|---|---|---|---|
| C[C@@]12CCC[C@]1(F)C2 | 87.2 ± 2.1 | 7.0 ± 0.6 |  |

Start: C/N=C1\CN(CCO)O1

| product | barrier (kcal/mol) | reaction energy (kcal/mol) | kind |
|---|---|---|---|
| C=NCCO.CN=C=O | 29.3 ± 2.1 | -37.8 ± 0.6 | retro-[2+2] cycloaddition |

Start: CC#COC#COC1CO1

| product | barrier (kcal/mol) | reaction energy (kcal/mol) | kind |
|---|---|---|---|
| CC#COC(=C=O)CC=O | 38.2 ± 0.5 | -65.5 ± 0.4 |  |
| C=C=C=[O+]/[C-]=C/OC1CO1 | 53.6 ± 0.4 | 29.7 ± 2.0 | [1,6] hydrogen shift |
| CC#COC#COC(C)=O | 59.6 ± 2.0 | -41.3 ± 0.4 |  |
| CC#COC#COCC=O | 61.7 ± 2.0 | -16.9 ± 0.4 |  |

Start: FC1CCC2=C1S2

| product | barrier (kcal/mol) | reaction energy (kcal/mol) | kind |
|---|---|---|---|
| FC1=CC(=S)CC1 | 16.2 ± 0.6 | -68.4 ± 0.6 |  |
| F[C@@H]1[C@@H]2CC(=S)[C@H]12 | 32.7 ± 0.6 | -31.1 ± 0.5 |  |
| F[C@@]12CC[C@@H]1C2=S | 43.0 ± 0.6 | -19.8 ± 0.6 |  |